Isomers by computed energy, eV (electronic energies, gas phase; best shapes found; from a machine-learned potential, ±0.03 eV)

CC1CCCCN1C(=N)F < C/C=C/CCC/N=C(/N)F < C=CCCC(C)/N=C(\N)F < C=CCCCC/N=C(/N)F
0.00, 0.76, 0.78, 0.86